Lowest calculated barriers found (gas phase, no zero-point energy; reactants and products apart; closed-shell steps only)

# CN(S)CONCCO
→ CN(S)CO.N=CCO: Ea = 60.6 ± 0.6 kcal/mol; ΔE -25.3 ± 0.6 kcal/mol
→ CN(S)C=O.NCCO: Ea = 60.9 ± 2.1 kcal/mol; ΔE -43.6 ± 0.6 kcal/mol
→ C=CNOCN(C)S.O: Ea = 80.5 ± 0.6 kcal/mol; ΔE 10.0 ± 0.6 kcal/mol

---

# CN1CCNC(=N)C1S
→ C[NH+]1CCNC(=N)C1[S-]: Ea = 31.9 ± 0.6 kcal/mol; ΔE 19.1 ± 0.6 kcal/mol
→ CN1CCN=C(N)C1S: Ea = 47.2 ± 0.6 kcal/mol; ΔE -0.8 ± 0.6 kcal/mol
→ CN1CCNC(N)=C1S: Ea = 67.4 ± 0.7 kcal/mol; ΔE 7.4 ± 0.6 kcal/mol
→ CN(CCN)C(S)C#N: Ea = 68.7 ± 0.6 kcal/mol; ΔE 14.9 ± 0.6 kcal/mol

---

# O=C(O)CN=C=S.O=CO
→ O=COC(O)(O)CN=C=S: Ea = 16.1 ± 0.7 kcal/mol; ΔE 0.6 ± 0.7 kcal/mol
→ O=COC(=S)NCC(=O)O: Ea = 18.9 ± 0.7 kcal/mol; ΔE -8.2 ± 0.7 kcal/mol
→ O=CO/C(S)=N\CC(=O)O: Ea = 25.9 ± 0.7 kcal/mol; ΔE 6.5 ± 0.7 kcal/mol

---

# CC(=O)CCN=C=S.O=[O+][O-]
→ CC(=O)CC/N=C1\OOOS1: Ea = 14.1 ± 0.9 kcal/mol; ΔE -25.6 ± 0.8 kcal/mol
→ CC(=O)CC(N=C=S)OOO: Ea = 23.0 ± 2.1 kcal/mol; ΔE -47.1 ± 0.8 kcal/mol
→ CC(=O)CCN1OOOC1=S: Ea = 27.9 ± 0.9 kcal/mol; ΔE -13.8 ± 0.8 kcal/mol

---

# CC(Cl)N=S.CCB(C)C
→ CCB(C)SN(C)C(C)Cl: Ea = 39.2 ± 2.1 kcal/mol; ΔE -49.1 ± 2.1 kcal/mol
→ C.CC#[N+][S-].CCB(C)Cl: Ea = 52.0 ± 2.1 kcal/mol; ΔE -27.2 ± 2.1 kcal/mol

---

# C[C@H](Cl)[C@H]1[SiH2]N1N
→ C[C@H](Cl)[C@@H]([SiH3])N=N: Ea = 36.0 ± 0.5 kcal/mol; ΔE -8.4 ± 0.5 kcal/mol
→ CC(Cl)C1=N[SiH2]1.N: Ea = 59.1 ± 0.5 kcal/mol; ΔE -12.4 ± 0.5 kcal/mol